Calculated reactions and barriers (gas phase, electronic energies; relative to separate molecules; closed-shell steps only; from a machine-learned potential)

COc1ccc(/C=[NH+:1]/C(C)=[O:2])cc1>>COc1ccc(/C=[N:1]/C(C)=[OH+:2])cc1
broken N1-H3; formed H3-O2
Ea = 41.8 ± 0.9 kcal/mol, energy change 11.2 ± 0.9 kcal/mol

FC1=C(F)[C:4]1=[O:3].N1[BH:1][O:2]1>>FC1=C(F)[C:4]12[O:2]N[BH:1][O:3]2
broken B1-O2; formed B1-O3, O2-C4
Ea = 5.6 ± 0.6 kcal/mol, energy change -40.1 ± 0.6 kcal/mol

B1O[NH:1]1.O=[C:2]1C(F)=[C:3]1F>>O=[C:2](/C(F)=[CH:3]/F)[N:1]1BO1
broken N1-H4, C2-C3; formed N1-C2, H4-C3
Ea = 15.7 ± 0.7 kcal/mol, energy change -58.5 ± 0.7 kcal/mol

FC1=[C:3](F)C1=[O:2].N1O[BH:1]1>>FC1=C([O:2][B:1]2NO2)[CH:3]1F
broken B1-H4; formed B1-O2, H4-C3
Ea = 29.6 ± 0.6 kcal/mol, energy change -42.0 ± 0.6 kcal/mol

C/C(C=[NH:3])=[CH:4]/F.C1OC[S:2][S:1]1>>C/C1=C\[NH:3][S:2]COC[S:1][CH:4]1F
broken S1-S2; formed S1-C4, S2-N3
Ea = 55.7 ± 2.1 kcal/mol, energy change -4.2 ± 0.8 kcal/mol